Easiest reactions found, calculated (gas phase, no zero-point energy; relative to separate molecules; ±3 kJ/mol)

reaction, barrier, reaction energy (kJ/mol)
O=C1PCCS1.OCC1CP1 -> O[C@@]1(OC[C@@H]2CP2)PCCS1 | 162 | 2
O=C1PCCS1.OCC1CP1 -> O=CPCCSP1CC1CO | 230 | -27
O=C1PCCS1.OCC1CP1 -> O=CSCCPOCC1CP1 | 250 | -36
O=C1PCCS1.OCC1CP1 -> O[C]SCCPOCC1CP1 | 251 | 158